Calculated relative energies of isomers, eV (gas phase, electronic energies; best shapes found; from a machine-learned potential, ±0.02 eV)

C=CNC(=S)C(C)=O  0.00
C=C/N=C(\S)C(C)=O  0.45
C=C/N=C(/C)C(O)=S  0.74
C=C/N=C(/O)C(C)=S  0.84
C=C/N=C1\SC1(C)O  1.24
C[C@]1(O)S[C@@]12CC=N2  1.43

---

CC(C)=C(C#N)C(O)[SiH3]  0.00
CC(C)[C@]1(C#N)[SiH2][C@@H]1O  0.50
C=C(C)C(=C=N)C(O)[SiH3]  1.15